Isomers, calculated energies in kJ/mol (gas phase, no zero-point energy; best shapes found; machine-learned potential)

CC1=CC=CCC1C < CC1=C(C)CC=CC1 < C=C1CC=CCC1C < C[C@@H]1C=C[C@@H]2C[C@]12C < C=C(C)/C=C\C=C/C
0, 2 ± 1, 17 ± 1, 54 ± 1, 85 ± 1

CC1=CCCC(C)O1 < C/C=C\CCC(C)=O < C=CCCCC(C)=O < C=CCC/C=C(/C)O < C=C=CCCC(C)O
0, 25 ± 1, 30 ± 1, 75 ± 1, 141 ± 1

N=C1CC=NN1 < N#CC/C=N\N < N#CC[C]NN
0, 36 ± 2, 200 ± 2

COC(=S)/C(C)=C/CO < COC(=S)[C@@H](C)[C@@H]1CO1 < C=C/C(C)=C(\OC)SO
0, 49 ± 3, 91 ± 3

CC/C=C/N=N ≈ C=CC/C=N\N < N/N=C\C1CC1 < C1=C[N-][NH2+]CC1 < NN[C]C1CC1
0, 0, 21 ± 2, 82 ± 2, 175 ± 2

CO[C@@]1(O)C=N[C@H]1NO < CO/N=C/C(O)=C/NO < CO/N=C/C(O)=C\NO < CON1C=C(O)C1NO
0, 53 ± 3, 62 ± 3, 158 ± 3

O=C(F)C(=O)S < O=C(F)C(O)=S < O=C1SC1(O)F
0, 10 ± 2, 112 ± 2

CC1(C)OC1SC(=O)F < C[C@]1(CC(=O)F)O[C@H]1S < C[C@@]12C[C@](O)(F)S[C@@H]1O2
0, 1 ± 3, 11 ± 3

C=CCCCSC=O < C[C@@H]1CC[C@H]1SC=O < CC(C=S)CCC=O < CC(C=O)CCC=S
0, 3 ± 2, 13 ± 2, 17 ± 2

N#SN(CF)C(=O)Cl < OC(Cl)(N=S)/N=C/F < FCN1OSN=C1Cl < FCN1O/C1=N/SCl < FCN1OC1(Cl)N=S
0, 51 ± 9, 143 ± 9, 210 ± 9, 272 ± 9